Reactions found by calculation (electronic energies, gas phase; reactants and products apart; closed-shell steps only; from a machine-learned potential)

C[N:1]1[C@@]2(OC[C@H]2Cl)[C@H:2]1[OH:3]>>C[NH:1][C@]1([CH:2]=[O:3])OC[C@H]1Cl
broken N1–C2, O3–H4; formed N1–H4
barrier 37 ± 1 kcal/mol, ΔE = -20 ± 1 kcal/mol

CC[C:1](C)(OC)[C:2](C)(C)[NH2:3]>>CC[CH:1](C)OC.C[C:2](C)=[NH:3]
broken C1–C2, N3–H4; formed C1–H4
barrier 99 ± 1 kcal/mol, ΔE = 13 ± 1 kcal/mol

CO[C:2](C(C)(C)N)([CH2:1]C)[CH3:3]>>CO/[C:2](C(C)(C)N)=[CH:1]\C.[CH4:3]
broken C1–H4, C2–C3; formed C3–H4
barrier 113 ± 1 kcal/mol, ΔE = 17 ± 1 kcal/mol

CC(C)C1=C(O)[CH2:1][CH2:2]1>>CC(C)C(C(O)=[CH2:1])=[CH2:2]
broken C1–C2
barrier 37 ± 1 kcal/mol, ΔE = -7 ± 1 kcal/mol

CC(C)[C:1]1=C([OH:2])CC1>>CC(C)[CH:1]1CCC1=[O:2]
broken O2–H3; formed C1–H3
barrier 67 ± 1 kcal/mol, ΔE = -14 ± 1 kcal/mol

C[CH:2](C1=C([OH:3])CC1)[CH3:1]>>C/[CH:2]=C1/CCC1=[O:3].[CH4:1]
broken C1–C2, O3–H4; formed C1–H4
barrier 71 ± 1 kcal/mol, ΔE = 5 ± 1 kcal/mol

CC(C)C1=[C:1]([OH:2])[CH2:3]C1>>CC(C)C(C[CH3:3])=[C:1]=[O:2]
broken C1–C3, O2–H4; formed C3–H4
barrier 75 ± 1 kcal/mol, ΔE = -11 ± 1 kcal/mol

CC1([SH:1])CB[CH:2]=[C:3]1N>>C[C@]12CB[CH2:2][C@@:3]1(N)[S:1]2
broken S1–H4; formed S1–C3, C2–H4
barrier 40 ± 1 kcal/mol, ΔE = 10 ± 1 kcal/mol

C[C:1]1([SH:2])C(N)=CB[CH2:3]1>>C[C:1](/C(N)=C\B[CH3:3])=[S:2]
broken C1–C3, S2–H4; formed C3–H4
barrier 68 ± 1 kcal/mol, ΔE = 19 ± 1 kcal/mol

CC1(S)CB[CH:1]=C1[NH2:2]>>CC1(S)CB[CH2:1]C1=[NH:2]
broken N2–H3; formed C1–H3
barrier 74 ± 1 kcal/mol, ΔE = 12 ± 1 kcal/mol

C[C:1]1([SH:2])CBC=[C:3]1N>>C[C:1](CB/C=[CH:3]/N)=[S:2]
broken C1–C3, S2–H4; formed C3–H4
barrier 80 ± 1 kcal/mol, ΔE = 16 ± 1 kcal/mol

O=CC(=O)[C:4]#C[O:3][CH:2]=[CH2:1]>>O=CC(=O)[CH:4]=C=[O:3].[CH:1]#[CH:2]
broken C1–H5, C2–O3; formed C4–H5
barrier 40 ± 1 kcal/mol, ΔE = -9 ± 1 kcal/mol

O=CC(=O)[C:2]#COC=[CH2:1]>>O=CC(=O)[C:2]1=[C-][O+]=C[CH2:1]1
formed C1–C2
barrier 48 ± 1 kcal/mol, ΔE = 19 ± 1 kcal/mol

O=CC(C#[C:3]O[CH:2]=[CH2:1])=[O:4]>>O=CC1=C=[C:3]2O[CH:2]2[CH2:1][O:4]1
formed C1–O4, C2–C3
barrier 56 ± 1 kcal/mol, ΔE = 40 ± 1 kcal/mol

C=CO[C:1]#C[C:2](C=O)=[O:3]>>C=CO[C:1](C#[C:2]C=O)=[O:3]
broken C2–O3; formed C1–O3
barrier 69 ± 1 kcal/mol, ΔE = -21 ± 1 kcal/mol

CC1(C)C[CH2:1][CH2:2][BH:3]O1>>CC(C)(C[CH:1]=[CH2:2])O[BH2:3]
broken C1–H4, C2–B3; formed B3–H4
barrier 50 ± 1 kcal/mol, ΔE = 31 ± 1 kcal/mol

C[C:2]1([CH3:1])CCCB[O:3]1>>C[C:2](CCCB[OH:3])=[CH2:1]
broken C1–H4, C2–O3; formed O3–H4
barrier 68 ± 1 kcal/mol, ΔE = 14 ± 1 kcal/mol

CC1(C)OB[CH2:3][CH2:2][CH2:1]1>>CC(C)(OB[CH3:3])[CH:1]=[CH2:2]
broken C1–H4, C2–C3; formed C3–H4
barrier 92 ± 2 kcal/mol, ΔE = 20 ± 1 kcal/mol

C=C[C:3]#CC=[O:4].NC([NH2:1])=[C:2]1CN1>>C=C[C:3](=C=C[OH:4])[C:2]1(C(N)=[NH:1])CN1
broken N1–H5; formed C2–C3, H5–O4
barrier 10 ± 1 kcal/mol, ΔE = -41 ± 1 kcal/mol

C=[CH:3]C#CC=[O:4].NC([NH2:1])=[C:2]1CN1>>C=[C:3]=C=C=C[OH:4].NC(=[NH:1])[CH:2]1CN1
broken N1–H5, C3–H6; formed C2–H6, H5–O4
barrier 22 ± 1 kcal/mol, ΔE = 0 ± 1 kcal/mol

C=CC#C[CH:2]=[O:3].NC(=C1CN1)[NH2:1]>>C=CC#C[CH:2]([NH:1]/C(N)=C1\CN1)[OH:3]
broken N1–H4; formed N1–C2, H4–O3
barrier 33 ± 1 kcal/mol, ΔE = -12 ± 1 kcal/mol

C=C([SH:1])[B:2]1OC[C:3]1=C>>C=C1[S:1][B:2]1OC[CH:3]=C
broken S1–H4, B2–C3; formed S1–B2, C3–H4
barrier 46 ± 1 kcal/mol, ΔE = -3 ± 1 kcal/mol

C=C1COB1C(=[CH2:1])[SH:2]>>C=C1COB1C([CH3:1])=[S:2]
broken S2–H3; formed C1–H3
barrier 60 ± 1 kcal/mol, ΔE = 1 ± 1 kcal/mol

C=C([SH:1])[B:2]1C(=C)[CH2:4][O:3]1>>C=C1[SH+:1][BH-:2]1C(=C)[CH:4]=[O:3]
broken B2–O3, C4–H5; formed S1–B2, B2–H5
barrier 77 ± 1 kcal/mol, ΔE = 26 ± 1 kcal/mol